[1,5] hydrogen shift: 20 computed examples (gas phase, electronic energies; closed-shell steps only; from a machine-learned potential)

barrier in kcal/mol
C=C/C(=C/O)CC(C)N | C/C=C(\C=O)CC(C)N | 82.5 ± 2.1
C/N=C(\S)C(C)=S | C=N/C(S)=C(\C)S | 67.5 ± 0.5
CC(C)=C/C(Cl)=C(/C)Cl | C=C(C)/C=C(/Cl)C(C)Cl | 41.5 ± 0.6
C=C=C(F)c1cc(C)on1 | C#C/C(F)=C1/C=C(C)ON1 | 53.8 ± 0.7
CNN(CS)C(C)=C=S | C=[NH+]N(CS)/C(C)=C/[S-] | 39.2 ± 2.1
CC#CC(C)(N)N | C=C=[C-]C(C)(N)[NH3+] | 59.2 ± 0.5
CO/C(Cl)=C(/Cl)C=C(C)C | C=C(C)/C=C(/Cl)C(Cl)OC | 39.6 ± 0.7
C=C(OCC)/C(=C\O)CC | CCO/C(C)=C(/C=O)CC | 23.9 ± 0.4
C=CC(OC)OC/C=C\C#N | C=CC(OC)O/C=C/C=C=N | 60.5 ± 0.8
CO/C(C)=C1\C=CC1 | COC(C)C1=CC=C1 | 82.3 ± 0.3
CNC(=O)C1=C(SN)C1Cl | C=[NH+]/C([O-])=C1/[C@@H](Cl)[C@@H]1SN | 61.7 ± 0.7
NC1=C(Cl)C=CSC1 | NC1=CSCC=C1Cl | 50.1 ± 0.6
O=C(CO)C1=NCCC1 | OC/C(O)=C1/CCC=N1 | 90.5 ± 0.7
C=CCOC/C=C\C=O | C=CCO/C=C/C=C\O | 31.0 ± 0.4
S=C1NCCC2=C1OC2 | SC1=C2OCC2=CCN1 | 71.4 ± 0.6
C=CC(CC)OC/C=C\S(C)(=O)=O | C=CC(CC)O/C=C/C=S(C)(=O)O | 51.4 ± 0.9
C=CC(OC/C=C\C(=O)O)OC(F)(F)F | C=CC(O/C=C/C=C(O)O)OC(F)(F)F | 41.2 ± 1.1
C=NSC(C(=C)O)=C1CC1 | C=NS/C(C1=CC1)=C(\C)O | 69.6 ± 0.8
C=CC(OC/C=C\[N+](=O)[O-])B(O)O | C=CC(O/C=C/C=[N+](/[O-])O)B(O)O | 43.3 ± 0.9
C=CC(S)OC/C=C\S(C)=O | C=CC(S)O/C=C/[CH-][S+](C)O | 42.8 ± 0.8